Calculated relative energies of isomers, kcal/mol (electronic energies, gas phase; best shapes found; ±0.8 kcal/mol)

C[C@@H]1[C@H](F)[C@@H](C)C(=O)C[C@H]1F  0.0
CC[C@@]1(F)[C@@H](C)C(=O)C[C@H]1F  1.6
CC[C@@]1(F)C(C)=C(O)C[C@H]1F  9.2
CC[C@@]1(F)[C@@H](C)C(O)=C[C@H]1F  11.1
CCC(F)(CC)C(F)C=C=O  26.6
C=C(F)[C@@](F)(CC)[C@@H](C)C=O  28.4